Calculated start, saddle point and product (electronic energies, gas phase; machine-learned potential, ±6 kJ/mol)

C=C(C)/C(N=O)=N/SCF → C=C(C)C#N.O=NSCF

17
reactant, positions in Å
C 1.224 0.836 -1.500
C 0.959 1.007 -0.202
C 1.917 1.654 0.755
C -0.321 0.480 0.328
N -1.205 1.293 1.148
O -0.912 2.469 1.184
N -0.712 -0.710 0.055
S -2.184 -1.293 0.618
C -2.068 -2.888 -0.164
F -2.439 -2.847 -1.490
H 0.513 0.356 -2.157
H 2.161 1.176 -1.919
H 1.523 2.591 1.142
H 2.861 1.853 0.255
H 2.111 1.000 1.607
H -1.043 -3.240 -0.102
H -2.753 -3.549 0.365

17
transition state, 141 kJ/mol above the reactant
C 1.363 1.303 -1.542
C 1.274 0.852 -0.281
C 2.181 1.275 0.837
C 0.196 -0.015 0.077
N -1.294 1.569 0.520
O -1.367 2.360 -0.309
N -0.362 -1.056 0.231
S -2.369 -1.131 0.911
C -2.473 -2.762 0.232
F -2.797 -2.768 -1.115
H 0.676 0.977 -2.308
H 2.149 1.992 -1.815
H 1.619 1.785 1.619
H 2.947 1.948 0.459
H 2.663 0.410 1.291
H -1.514 -3.261 0.348
H -3.261 -3.291 0.768

17
product, -55 kJ/mol relative to the reactant
C 1.579 0.989 -0.782
C 1.573 0.471 0.450
C 2.410 0.974 1.588
C 0.696 -0.633 0.736
N -1.798 0.664 -0.994
O -1.756 1.840 -0.839
N -0.019 -1.508 0.992
S -3.228 -0.165 -0.263
C -2.754 -1.782 -0.858
F -3.361 -2.072 -2.061
H 0.947 0.593 -1.562
H 2.219 1.828 -1.017
H 1.781 1.270 2.427
H 2.993 1.834 1.268
H 3.087 0.198 1.943
H -1.674 -1.791 -0.985
H -3.063 -2.522 -0.123

Changing bonds at start, saddle and product (Å; atoms numbered as listed): C4-N5 1.46, 2.22, 3.30; N7-S8 1.68, 2.12, 3.70; N5-S8 2.82, 2.93, 1.81


CC/C(=N/N)C1(C)CO1 → CC/C(N=N)=C(\C)CO

21
reactant, positions in Å
C -0.499 2.341 0.163
C -1.341 1.099 -0.131
C -0.498 -0.056 -0.607
N -0.563 -0.303 -1.865
N 0.258 -1.242 -2.451
C 0.387 -0.719 0.415
C -0.078 -0.687 1.847
C 1.826 -0.851 0.152
O 0.967 -1.994 0.061
H 0.010 2.668 -0.744
H 0.262 2.146 0.919
H -1.124 3.158 0.519
H -2.054 1.317 -0.923
H -1.910 0.818 0.757
H -0.171 -1.542 -3.310
H 0.510 -2.011 -1.845
H 0.619 -1.258 2.456
H -0.131 0.330 2.231
H -1.065 -1.140 1.936
H 2.222 -0.513 -0.798
H 2.510 -0.866 0.991

21
transition state, 113 kJ/mol above the reactant
C -0.899 2.522 -0.297
C -1.372 1.095 -0.035
C -0.313 0.087 -0.428
N -0.184 -0.035 -1.760
N 0.485 -1.043 -2.221
C 0.440 -0.605 0.532
C -0.019 -0.705 1.950
C 1.711 -1.292 0.208
O 1.062 -2.441 -0.252
H -0.636 2.644 -1.346
H -0.018 2.755 0.302
H -1.679 3.241 -0.052
H -2.282 0.900 -0.602
H -1.621 0.983 1.018
H 0.413 -1.125 -3.223
H 0.759 -1.859 -1.515
H 0.452 -1.567 2.415
H 0.295 0.188 2.498
H -1.098 -0.799 2.041
H 2.314 -0.781 -0.553
H 2.326 -1.470 1.092

21
product, -20 kJ/mol relative to the reactant
C -1.190 2.377 0.007
C -1.564 0.906 -0.155
C -0.363 0.055 -0.473
N -0.130 0.016 -1.877
N 0.251 -1.084 -2.331
C 0.493 -0.472 0.423
C 0.293 -0.339 1.903
C 1.733 -1.233 0.025
O 1.472 -2.608 -0.201
H -0.669 2.733 -0.880
H -0.530 2.512 0.863
H -2.076 2.994 0.155
H -2.280 0.800 -0.972
H -2.054 0.536 0.743
H 0.401 -0.948 -3.337
H 0.912 -2.620 -0.987
H 0.279 -1.335 2.349
H 1.133 0.196 2.349
H -0.623 0.176 2.176
H 2.199 -0.776 -0.851
H 2.451 -1.195 0.843

Changing bonds at start, saddle and product (Å; atoms numbered as listed): N5-H16 1.01, 1.11, 2.15; C6-O9 1.44, 2.09, 2.43; O9-H16 1.96, 1.42, 0.96